Computed barriers and reaction energies (electronic energies, gas phase; reactants and products apart; ±2 kJ/mol)

reactant: CN(C)[C:2](C)=[CH2:1].[BrH:3]
product: CN(C)[C:2](C)([CH3:1])[Br:3]
bonds: broken Br3-H4; formed C1-H4, C2-Br3
reaction energy: -100 kJ/mol
barrier: -13 kJ/mol

reactant: C=C(C)N(C)[CH3:1].[BrH:2]
product: C=C(C)N(C)[CH2:1][Br:2].[H:3][H:4]
bonds: broken C1-H3, Br2-H4; formed C1-Br2, H3-H4
reaction energy: 39 kJ/mol
barrier: 170 kJ/mol